Lowest calculated barriers found (gas phase, electronic energies; products apart; closed-shell steps only; from a machine-learned potential, ±0.03 eV)

N=CCC/C=C(/F)CP

| product | barrier (eV) | reaction energy (eV) |
|---|---|---|
| F[C@@H](CP)[C@@H]1CCC=N1 | 2.56 | -0.67 |
| FC1(CP)CCCC=N1 | 4.13 | -0.88 |
| C#N.CC/C=C(/F)CP | 4.45 | 0.37 |